Calculated reactions (gas phase, no zero-point energy; relative to separate molecules; closed-shell steps only)

reaction, barrier (kcal/mol)
B/C(C)=C(\C)C(F)SC>>CS[C@@H](F)[C@]1(C)B[C@H]1C,43.1 ± 0.6
B/C(C)=C(\C)C(F)SC>>C/C(=C\F)C1(C)[BH2-][S+]1C,46.9 ± 0.6
B/C(C)=C(\C)C(F)SC>>C=C([BH2-][SH+]C)/C(C)=C/F,54.5 ± 0.6
B/C(C)=C(\C)C(F)SC>>B/C(C)=C(\C)C=S.CF,84.1 ± 0.7
N[C@@H]1C[C@@H](S)O1>>NC(O)CC=S,34.9 ± 0.4
N[C@@H]1C[C@@H](S)O1>>C=CN.O=CS,34.9 ± 0.4
N[C@@H]1C[C@@H](S)O1>>CC(N)OC=S,75.3 ± 0.4
C=C=C(Cl)SC(F)(N=C)SC>>C=C(C/N=C(/F)SC)C(=S)Cl,16.1 ± 0.8
C=C=C(Cl)SC(F)(N=C)SC>>C=C=C(Cl)S/C(F)=N\C.C=S,42.8 ± 0.8
C=C=C(Cl)SC(F)(N=C)SC>>C#C[C@@]1(Cl)CN[C@](F)(SC)S1,44.8 ± 0.8
C=C=C(Cl)SC(F)(N=C)SC>>C=N[C@@]1(SC)S[C@]1(Cl)C(=C)F,54.1 ± 0.8
C=C=C(Cl)SC(F)(N=C)SC>>C=NC(F)(SC)[S+]1C[C-]=C1Cl,56.1 ± 0.8
C=C=C(Cl)SC(F)(N=C)SC>>C=N[C-](SC)/[S+]=C(/Cl)C(=C)F,58.5 ± 0.8
C=C1C2=CC1N(C)O2>>C=C1C(=O)[C@@H]2[C@H]1N2C,1.1 ± 2.1
CC1=C(C#CO)[C@@]1(C)[Si@@H](N)O>>C=C1C(=C=CO)[C@@]1(C)[Si@@H](N)O,46.0 ± 0.8
CC1=C(C#CO)[C@@]1(C)[Si@@H](N)O>>CC1=C(C#CO)C1C.N=[SiH]O,52.5 ± 0.8
C/C=C(C=O)/C=C/CN>>C[C@@H]1C(C=O)=C[C@H]1CN,40.2 ± 0.6
C/C=C(C=O)/C=C/CN>>C=C/C(C=O)=C\CCN,67.2 ± 0.6
C/C=C(C=O)/C=C/CN>>C=CC(C=O)/C=C/CN,73.5 ± 0.7
C/C=C(C=O)/C=C/CN>>C=C/C=C(/C=O)C(C)N,74.3 ± 0.6
C[C@@H]1[C@@H](N)ON1C>>C/C=N/C.NC=O,38.0 ± 2.1
C[C@@H]1[C@@H](N)ON1C>>CC(C=[NH2+])N(C)[O-],45.5 ± 2.1
C=C(CCC)CC(=O)CON>>C=C(CCC)CC(=O)C=O.N,60.6 ± 0.8
C=C(CCC)CC(=O)CON>>CCCC1CNOCC(=O)C1,64.0 ± 0.8
C=C(Br)/C=C/Br.CP1#CC=CO1>>C=C(Br)[C@@H]1[C@@H](Br)[C@]12C=COP2C,4.0 ± 0.8
C=C(Br)/C=C/Br.CP1#CC=CO1>>C/C(Br)=C\C(Br)C1=COP(C)#C1,45.0 ± 0.9
C=C(Br)/C=C/Br.CP1#CC=CO1>>CP1#CC(C/C(Br)=C\CBr)=CO1,49.3 ± 0.9
CNC/C(O)=C1/COC1Cl>>C=C(C=O)C(O)(Cl)CNC,48.5 ± 0.7
CNC/C(O)=C1/COC1Cl>>CNCC(=O)[C@@H]1CO[C@@H]1Cl,62.3 ± 0.7
CNC/C(O)=C1/COC1Cl>>CNC.O=C=C1COC1Cl,95.7 ± 0.7
O=C(CCCO)O[P+](O)(O)[O][Al-]([Cl])([Cl])[Cl]>>O=C(CCCO)OP(=O)([OH2+])[O][Al-]([Cl])([Cl])[Cl],50.4 ± 1.1
O=C(CCCO)O[P+](O)(O)[O][Al-]([Cl])([Cl])[Cl]>>C=O.CCC(=O)O[P+](O)(O)[O][Al-]([Cl])([Cl])[Cl],99.9 ± 1.1
CON1C=C(F)CC1>>C=O.FC1C=NCC1,29.2 ± 0.6
CON1C=C(F)CC1>>COC1(F)C=NCC1,36.8 ± 2.1
CON1C=C(F)CC1>>CO.FC1=CN=CC1,37.9 ± 2.1
CON1C=C(F)CC1>>C=C(F)/C=N\COC,73.3 ± 0.6